Calculated reactions (gas phase, no zero-point energy; relative to separate molecules; ±3 kJ/mol)

C(#[CH:3])[CH3:4].NC(=O)[C:2](N)=[CH2:1] → NC(=O)[C:2](N)([CH3:1])[CH:3]=C=[CH2:4] (addition): broken C4–H5; formed C1–H5, C2–C3; Ea = 157 kJ/mol

C[C:4]#[CH:3].NC(=O)C(=[CH2:1])[NH2:2] → C[C:4]([CH2:1]C(C(N)=O)=[NH:2])=[CH2:3] (addition): broken N2–H5; formed C1–C4, H5–C3; Ea = 166 kJ/mol

C=C(N)C([NH2:1])=[O:2].C[C:4]#[CH:3] → C=C(N)C(=[NH:1])[O:2]/[CH:3]=[CH:4]/C (addition): broken N1–H5; formed O2–C3, H5–C4; Ea = 186 kJ/mol

C[C:5]#[CH:4].NC(C(=[CH2:1])[NH2:2])=[O:3] → C[C:5]1=[CH:4][NH:2]/C(=C(/N)[OH:3])[CH2:1]1 (two become one): broken N2–H6; formed C1–C5, N2–C4, O3–H6; Ea = 235 kJ/mol

* * *

CS[NH:3]C(C)C.PCS/[CH:1]=[CH:2]\S → CS[N:3](C(C)C)[CH:2](S)[CH2:1]SCP (addition): broken N3–H4; formed C1–H4, C2–N3; Ea = 223 kJ/mol

* * *

C=CC(=N)C(/C(N)=N\[CH3:2])=[C:1]=O → C=CC(=N)/C(=C(\N)N=[CH2:2])[CH:1]=O ([1,5] hydrogen shift): broken C2–H3; formed C1–H3; Ea = 104 kJ/mol

* * *

CCO[N:1]([Cl:2])[CH2:3]O → CCO/[N:1]=[CH:3]/O.[ClH:2] (loss of hydrogen chloride): broken N1–Cl2, C3–H4; formed Cl2–H4; Ea = 154 kJ/mol

CCO[N:1]([Cl:2])[CH2:3][OH:4] → CCO[NH:1][CH:3]=[O:4].[ClH:2] (loss of hydrogen chloride): broken N1–Cl2, C3–H5, O4–H6; formed N1–H5, Cl2–H6; Ea = 193 kJ/mol

CCO[N:1](Cl)[CH2:2][OH:3] → CCO[NH:1]Cl.[CH2:2]=[O:3] (loss of formaldehyde): broken N1–C2, O3–H4; formed N1–H4; Ea = 213 kJ/mol

OCN(Cl)[O:3][CH2:2][CH3:1] → OCN(Cl)[OH:3].[CH2:1]=[CH2:2] (loss of ethylene): broken C1–H4, C2–O3; formed O3–H4; Ea = 280 kJ/mol

CC[O:1][N:2](Cl)[CH2:3][OH:4] → CC[O:1][CH2:3][N:2](Cl)[OH:4] (rearrangement): broken O1–N2, C3–O4; formed O1–C3, N2–O4; Ea = 345 kJ/mol

* * *

CC[C:1](C)(NC)[Br:2] → CC/[C:1](C)=[NH+]\C.[Br-:2] (dissociation): broken C1–Br2; Ea = 52 kJ/mol

CN[C:2](C)([CH2:1]C)[Br:3] → CN/[C:2](C)=[CH:1]\C.[BrH:3] (loss of hydrogen bromide): broken C1–H4, C2–Br3; formed Br3–H4; Ea = 84 kJ/mol

CC[C:1](NC)([CH3:2])[Br:3] → CC[C:1](NC)=[CH2:2].[BrH:3] (loss of hydrogen bromide): broken C1–Br3, C2–H4; formed Br3–H4; Ea = 86 kJ/mol

CN[C:3](C)([CH2:2][CH3:1])[Br:4] → CN[C:3](C)([CH3:1])[CH2:2][Br:4] (rearrangement): broken C1–C2, C3–Br4; formed C1–C3, C2–Br4; Ea = 241 kJ/mol

C[CH2:1][C:2](C)([Br:3])[NH:4]C → C/[CH:1]=[C:2](\C)[NH2+:4]C.[Br-:3] (loss of bromide): broken C1–H5, C2–Br3; formed N4–H5; Ea = 306 kJ/mol

* * *

C[C:1](C)=C(O)[N:2](C)[CH:3](C)N=[O:4] → C[C:1](C)(/C(O)=[N:2]/C)[O:4]/N=[CH:3]/C ([3,3] sigmatropic shift): broken N2–C3; formed C1–O4; Ea = 101 kJ/mol

CC(C)=[C:1]([OH:2])[N:3](C)C(C)N=O → CC(C)=[C:1]=[O:2].CC(N=O)[NH:3]C (fragmentation): broken C1–N3, O2–H4; formed N3–H4; Ea = 153 kJ/mol

CC(N=O)N(C)C(=[C:1](C)C)[OH:2] → CC(N=O)N(C)C([CH:1](C)C)=[O:2] ([1,3] hydrogen shift): broken O2–H3; formed C1–H3; Ea = 188 kJ/mol